[1,3] hydrogen shift, calculated barrier and reaction energy (gas phase, electronic energies; closed-shell steps only; ±0.6 kcal/mol)

barrier, reaction energy in kcal/mol
- S=C1COSOS1 → Sc1cosos1: 57.4, 5.2
- C/C(N)=C(\C)CC(C)CO → C=C([NH3+])[C-](C)CC(C)CO: 75.2, 56.2
- C=C(C)N/N=C/CC → CC/C=N/N=C(C)C: 56.1, -9.3
- C=CC/N=C(\C)C(O)Cl → C=CCN/C(C)=C(/O)Cl: 65.5, 8.8
- C[C@H](O)N(C)[Si@@H](O)F → CC(O)[NH+](C)[SiH]([O-])F: 42.2, 15.3
- CN[C@H]1CO[C@H](O)O[C@@H]1[SiH3] → C[NH2+][C@H]1[CH-]O[C@H](O)O[C@@H]1[SiH3]: 70.7, 69.8
- C=CC(C)(CC=N)C(=C)C → C=CC(C)(/C=C/N)C(=C)C: 68.1, 2.2
- CC(=S)C(N)C/C=C/N → CC(=S)C(N)CCC=N: 68.2, -3.1
- C/C=N/N=C(\C)OC → C=CN/N=C(\C)OC: 68.9, 11.7
- C[C@H]1[C@H]2C[C@]1(C)N[C@]2(C)S → C[C@H]1[C@H]2C[C@]1(C)[NH2+][C@]2(C)[S-]: 26.6, 14.6
- C=C(C#CC)SC(C)=O → C=C(O)SC(=C)C#CC: 70.9, 17.6
- NC(=S)S[C@]12C[C@H]1NC2=O → NC(=S)S[C@]12C[C@H]1N=C2O: 70.1, 21.1
- CC(N)N(C)C/C=C/N → CC(N)N(C)CCC=N: 66.8, -0.9
- O=C1CCOC1=S → OC1=CCOC1=S: 74.7, -4.5
- CC1=NCC(F)(Cl)C(=N)C1 → CC1=NCC(F)(Cl)C(N)=C1: 64.3, -4.2